Calculated barriers (gas phase, no zero-point energy; relative to separate molecules; closed-shell steps only)

product, barrier (kcal/mol)

# C=C(C#CCC)NC
C=C=C=CCC.C=N	58.6 ± 0.6
CCC#C/C(C)=N\C	60.8 ± 0.6  ([1,3] hydrogen shift)
CC=C=C=C(C)NC	63.3 ± 0.6  ([1,5] hydrogen shift)
CNC(C)=C=C1CC1	75.9 ± 0.6


# NOC(=O)NS.OC1=NC1=S
N=C(O)C(=S)N(S)C(=O)ON	30.2 ± 0.8
NOC(=O)N(S)C1(S)N=C1O	31.3 ± 0.8  (addition)


# CC1(O)C=C1.[C]1C=NC=C=N1
C[C@@]1(O)[C@@H]2[C@@H]3[C]N=C(C=N3)[C@@H]21	20.9 ± 0.8  ([4+2] cycloaddition)
C[C@@]1(O)[C@@H]2[C@H]1C1=N[C][C@H]2N=C1	20.9 ± 0.8  ([4+2] cycloaddition)
[C-]#[N+]C1=CC(C)(O)C=CN=C1	21.1 ± 0.8


# O=CCC(O)(S)CO
O.O=CCC(=S)CO	37.2 ± 0.6  (loss of water)
C=CO.O=C(S)CO	41.1 ± 0.6
O[C@@H]1C[C@](O)(S)CO1	42.6 ± 0.6
O=CCC(=O)CO.S	49.9 ± 0.6  (loss of hydrogen sulfide)
OC[C@@]1(S)C[C@@H](O)O1	58.4 ± 0.6
O/C=C/C(O)(S)CO	70.6 ± 0.6  ([1,3] hydrogen shift)
CC=O.OCC(O)=S	78.3 ± 0.6  (loss of acetaldehyde)
CO.O=CCC(O)=S	84.0 ± 0.6  (loss of methanol)


# CCCC(C)C(=O)N=S
C/C=C/CC.O=C=NS	29.3 ± 2.1
C=CCCC.O=C=NS	30.0 ± 2.1
C/C=C\CC.O=C=NS	31.2 ± 2.1
CC1CC(C)C([O-])=N[SH+]1	40.4 ± 2.1
CCCC1(C)C(=O)N1S	41.3 ± 2.1


# O=C(F)PCF
O=CP(F)CF	37.8 ± 0.4
F.O=C=PCF	48.5 ± 0.4  (loss of hydrogen fluoride)
C=PC(=O)F.F	52.1 ± 0.4  (loss of hydrogen fluoride)
O/C(F)=P/CF	57.2 ± 0.4  ([1,3] hydrogen shift)
C=[PH](F)C(=O)F	57.7 ± 0.4  ([1,2] shift of a group)


# CC(C)(C(N)=O)C(N)CO
CC1(C)[C@@H](N)CO[C@]1(N)O	41.8 ± 0.7
CC1(C)[C@@H](N)CO[C@@]1(N)O	42.0 ± 0.7
CC(C)(C(=N)O)C(N)CO	45.8 ± 0.7  ([1,3] hydrogen shift)
CC1(C)C(=O)OCC1N.N	49.1 ± 0.7  (loss of ammonia)
CC(C)(C(N)=O)C([NH3+])[CH-]O	73.8 ± 0.7  ([1,3] hydrogen shift)
CC(C)C(N)CO.N=C=O	91.2 ± 0.7  (loss of isocyanic acid)
C=O.CC(C)(CN)C(N)=O	95.9 ± 0.7  (loss of formaldehyde)


# O=c1oooc1=O
O=C1OO1.O=C=O	22.1 ± 2.0  (loss of carbon dioxide)
O=C1OOO1.[C-]#[O+]	58.6 ± 0.3  (loss of carbon monoxide)


# CN(S)N1CCN=C1F
CN=S.FC1=NCCN1	37.9 ± 0.6
C=NS.FC1=NCCN1	42.0 ± 2.1


# C=C(CO)/C(C)=C(/C)OC
C=C1CO[C@@](C)(OC)[C@H]1C	59.6 ± 0.5
CO/C(C)=C(/C)C(C)C=O	67.0 ± 0.4
CO/C(C)=C(/C)C1(C)CO1	67.4 ± 0.4


# C1=NC2=C(C1)C2.CNCB(C)N
C=C1N=CCC1(CNC)B(C)N	7.0 ± 0.8


# C=NNC1=C(C(=S)CC)CO1
C=N/N=C1\OC\C1=C(\S)CC	8.7 ± 0.8  ([1,5] hydrogen shift)
C=NNC(=O)C1=C(CC)SC1	19.2 ± 0.8  ([1,5] shift of a group)
C=NNC(=O)C(=C)C(=S)CC	21.4 ± 0.8  (ring opening)
C#[N+]NC1OC/C1=C(/[S-])CC	67.8 ± 2.1  ([1,4] hydrogen shift)